Computed reactions, easiest found (electronic energies, gas phase; products apart; closed-shell steps only)

reaction, barrier, reaction energy (kJ/mol)
CCC(O)(Cl)COC -> C/C=C(\O)COC.Cl | 139 ± 2 | 81 ± 2
CCC(O)(Cl)COC -> CCC(=O)COC.Cl | 148 ± 2 | 45 ± 2
CCC(O)(Cl)COC -> CC/C(O)=C\OC.Cl | 179 ± 2 | 95 ± 2
CCC(O)(Cl)COC -> C/C=C(/Cl)COC.O | 335 ± 2 | 87 ± 2
CCC(O)(Cl)COC -> CC/C(Cl)=C\OC.O | 341 ± 2 | 75 ± 2
CCC(O)(Cl)COC -> CC.COCC(=O)Cl | 377 ± 2 | 47 ± 2
C(=C1\CS1)/C1CNO1 -> [O-]NC/C=C/C1=[S+]C1 | 144 ± 9 | 62 ± 9
C(=C1\CS1)/C1CNO1 -> C=N.O=C/C=C1/CS1 | 206 ± 9 | -137 ± 2
C(=C1\CS1)/C1CNO1 -> ON/C=C/C=C1/CS1 | 359 ± 2 | -67 ± 2
CC(C)C(C)(Br)SSC(=O)Cl -> Br.CC(C)=C(C)SSC(=O)Cl | 190 ± 3 | 74 ± 3
CC(C)C(C)(Br)SSC(=O)Cl -> Br.C=C(SSC(=O)Cl)C(C)C | 192 ± 3 | 87 ± 3
CC(C)C(C)(Br)SSC(=O)Cl -> CC(C)C(C)(Br)SSCl.[C-]#[O+] | 269 ± 4 | 53 ± 3
CC(C)C(C)(Br)SSC(=O)Cl -> CC(C)[C@@]1(Br)C[C@@](O)(Cl)SS1 | 389 ± 3 | 28 ± 3
CC(C)C(C)(Br)SSC(=O)Cl -> CC1(C)[C@@](O)(Cl)SS[C@]1(C)Br | 390 ± 3 | 39 ± 3
O=C(O)C1=NNCC1 -> [O-]/C(O)=C1/CCN=[NH+]1 | 277 ± 2 | 69 ± 2
O=C(O)C1=NNCC1 -> C1=NNCC1.O=C=O | 278 ± 3 | -7 ± 2
O=C(O)C1=NNCC1 -> C=[NH+][N-]C(=C)C(=O)O | 293 ± 2 | 150 ± 2
O=C(O)C1=NNCC1 -> C=CC(N=N)C(=O)O | 345 ± 2 | 118 ± 2
O=C(O)C1=NNCC1 -> C/C=C(\N=N)C(=O)O | 345 ± 3 | 99 ± 2
O=C(O)C1=NNCC1 -> O.O=C=C1CCN=N1 | 454 ± 2 | 178 ± 2
S=C(Br)C1=NCN2CN12 -> S=C(Br)C1=NCN=CN1 | 155 ± 3 | -208 ± 3
S=C(Br)C1=NCN2CN12 -> S=C(Br)C1=NCNC=N1 | 156 ± 3 | -180 ± 3
S=C(Br)C1=NCN2CN12 -> S=C(Br)C1=NC=NCN1 | 196 ± 3 | -192 ± 3
C=CC/C(Cl)=N\O -> CC1CC(Cl)=NO1 | 219 ± 2 | -56 ± 2
C=CC/C(Cl)=N\O -> ClC1=NOCCC1 | 301 ± 2 | -41 ± 2